Computed reactions and their energies (electronic energies, gas phase; relative to separate molecules; products apart, ions in contact; closed-shell steps only; machine-learned potential)

Reactant: CC(=C=C(O)Cl)[SiH](C)C
Product: CC(=C=C=O)[SiH](C)C.Cl
Reaction energy: +7.7 ± 0.6 kcal/mol

Reactant: CC(=C=C(O)Cl)[SiH](C)C
Product: C/C(=C/C(=O)Cl)[SiH](C)C
Reaction energy: -34.1 ± 0.6 kcal/mol

Reactant: CC(=C=C(O)Cl)[SiH](C)C
Product: C.C[SiH](C)C#CC(=O)Cl
Reaction energy: -2.1 ± 0.6 kcal/mol

* * *

Reactant: COCCN=N.ClC1SC12CC2
Product: COCC/N=N\SC(Cl)C1CC1
Reaction energy: -24.6 ± 0.8 kcal/mol

* * *

Reactant: CN1CNC(C#CCS)O1
Product: C=NCNC(O)C#CCS
Reaction energy: -25.2 ± 0.7 kcal/mol

Reactant: CN1CNC(C#CCS)O1
Product: CN1CNC(/C=C2\CS2)O1
Reaction energy: -10.6 ± 0.7 kcal/mol

* * *

Reactant: C=C(C)OC=N.NCP
Product: CC(C)(NCP)OC=N
Reaction energy: -26.5 ± 0.6 kcal/mol

* * *

Reactant: CC(N)(F)C/C(OCl)=C(\N)F
Product: CC(=N)C/C(OCl)=C(\N)F.F
Reaction energy: +20.0 ± 0.8 kcal/mol

* * *

Reactant: C=C=C=C(C)OC(N)N
Product: C#CC#CC.NC(N)O
Reaction energy: +20.7 ± 0.6 kcal/mol

* * *

Reactant: OCCCC[Cl+][Al-]([Cl])([Cl])[Cl]
Product: C1CC[OH+]C1.[Cl][Al-]([Cl])([Cl])[Cl]
Reaction energy: -11.2 ± 0.7 kcal/mol

* * *

Reactant: C=C(C)C(Cl)CSC
Product: C=C(C)/C=C/SC.Cl
Reaction energy: +14.3 ± 0.6 kcal/mol

Reactant: C=C(C)C(Cl)CSC
Product: C=C(C)/C=C\SC.Cl
Reaction energy: +15.9 ± 0.6 kcal/mol

Reactant: C=C(C)C(Cl)CSC
Product: C=C(C)[CH-]C[S+](C)Cl
Reaction energy: +52.4 ± 2.1 kcal/mol

Reactant: C=C(C)C(Cl)CSC
Product: C=C(C)C(C)Cl.C=S
Reaction energy: +25.3 ± 0.6 kcal/mol

Reactant: C=C(C)C(Cl)CSC
Product: C[C@@H]1CCSC[C@H]1Cl
Reaction energy: -21.8 ± 0.6 kcal/mol

* * *

Reactant: CCC(=C=O)C(N)NC
Product: CCC(=C=O)C=N.CN
Reaction energy: +12.4 ± 0.6 kcal/mol

Reactant: CCC(=C=O)C(N)NC
Product: CCC(=C=O)/C=N/C.N
Reaction energy: +5.0 ± 0.6 kcal/mol

Reactant: CCC(=C=O)C(N)NC
Product: CCC1=C(O)N(C)C1N
Reaction energy: +9.4 ± 0.6 kcal/mol

Reactant: CCC(=C=O)C(N)NC
Product: CC[C@@H]1C(=O)N[C@H]1NC
Reaction energy: -18.6 ± 0.6 kcal/mol

Reactant: CCC(=C=O)C(N)NC
Product: CCC1=C(O)NC1NC
Reaction energy: +11.8 ± 0.6 kcal/mol

Reactant: CCC(=C=O)C(N)NC
Product: CCC=C=O.CNC=N
Reaction energy: +9.1 ± 0.6 kcal/mol

Reactant: CCC(=C=O)C(N)NC
Product: C=C.CNC(N)C#CO
Reaction energy: +58.6 ± 0.6 kcal/mol

* * *

Reactant: COCOCC(C)=[NH2+]
Product: C[NH2+]C1(C)COCO1
Reaction energy: -4.6 ± 0.6 kcal/mol

* * *

Reactant: Cn1nc(F)oc1=N
Product: CN(C#N)/N=C(\O)F
Reaction energy: +13.9 ± 0.6 kcal/mol

Reactant: Cn1nc(F)oc1=N
Product: C[NH+](C#N)/N=C(\[O-])F
Reaction energy: +27.2 ± 0.6 kcal/mol

Reactant: Cn1nc(F)oc1=N
Product: CN(N=C=N)C(=O)F
Reaction energy: +3.0 ± 0.6 kcal/mol

Reactant: Cn1nc(F)oc1=N
Product: C=NC(=N)OC(=N)F
Reaction energy: -2.4 ± 0.6 kcal/mol

* * *

Reactant: C/C=N/C1CS1.O=C=C1CCO1
Product: CC(/N=C/C[S-])C(=O)C1=[O+]CC1
Reaction energy: +0.4 ± 2.2 kcal/mol

Reactant: C/C=N/C1CS1.O=C=C1CCO1
Product: C[C@@H](/N=C1\CS1)[C@@]1(C=O)CCO1
Reaction energy: -32.6 ± 0.8 kcal/mol